Easiest reactions found, calculated (gas phase, electronic energies; products apart; ±0.6 kcal/mol)

Reactant: CC(=O)CC(N)(O)C1CC1
Product: CC(=O)CC(=O)C1CC1.N
Barrier: 35 kcal/mol
Reaction energy: 7 kcal/mol

Reactant: CC(=O)CC(N)(O)C1CC1
Product: C=C(C)O.NC(=O)C1CC1
Barrier: 35 kcal/mol
Reaction energy: 8 kcal/mol

Reactant: CC(=O)CC(N)(O)C1CC1
Product: C=C(C)O.N=C(O)C1CC1
Barrier: 43 kcal/mol
Reaction energy: 21 kcal/mol

Reactant: CC(=O)CC(N)(O)C1CC1
Product: C[C@]1(O)C[C@](N)(C2CC2)O1
Barrier: 51 kcal/mol
Reaction energy: 11 kcal/mol

Reactant: CC(=O)CC(N)(O)C1CC1
Product: C/C(O)=C/C(N)(O)C1CC1
Barrier: 58 kcal/mol
Reaction energy: 11 kcal/mol

Reactant: NC(O)(CBr)C(F)(F)F
Product: N.O=C(CBr)C(F)(F)F
Barrier: 40 kcal/mol
Reaction energy: 18 kcal/mol

Reactant: NC(O)(CBr)C(F)(F)F
Product: NC(O)(Br)CC(F)(F)F
Barrier: 59 kcal/mol
Reaction energy: -3 kcal/mol

Reactant: NC(O)(CBr)C(F)(F)F
Product: N=C(CBr)C(F)(F)F.O
Barrier: 62 kcal/mol
Reaction energy: 18 kcal/mol

Reactant: NC(O)(CBr)C(F)(F)F
Product: N/C(=C\Br)C(F)(F)F.O
Barrier: 64 kcal/mol
Reaction energy: 15 kcal/mol

Reactant: NC(O)(CBr)C(F)(F)F
Product: N.O/C(=C\Br)C(F)(F)F
Barrier: 67 kcal/mol
Reaction energy: 21 kcal/mol

Reactant: NC(O)(CBr)C(F)(F)F
Product: CBr.N=C(O)C(F)(F)F
Barrier: 101 kcal/mol
Reaction energy: 16 kcal/mol